Computed reactions, easiest found (gas phase, no zero-point energy; ±3 kJ/mol)

Start: B/C=C(\C=C)C(=C)CC
- B=C/C(=C\C)C(=C)CC: activation energy 58 kJ/mol, energy change 51 kJ/mol